Lowest calculated barriers found (electronic energies, gas phase; reactants and products apart; closed-shell steps only)

From CSC(=S)C(O)(P)OC(C)C
1. CC(C)O.CSC(=S)C(=O)P; barrier 42.5 ± 0.8 kcal/mol, ΔE = 7.9 ± 0.8 kcal/mol
2. CC(C)=O.CS/C(S)=C(\O)P; barrier 46.9 ± 0.8 kcal/mol, ΔE = 15.2 ± 0.8 kcal/mol  (loss of acetone)
3. CC(C)O.CSC(=S)C(O)=P; barrier 47.4 ± 0.8 kcal/mol, ΔE = 10.0 ± 0.8 kcal/mol
4. CS[C@@]1(S)P[C@]1(O)OC(C)C; barrier 48.5 ± 2.1 kcal/mol, ΔE = 10.5 ± 0.8 kcal/mol
5. CSC(=S)C(=P)OC(C)C.O; barrier 64.1 ± 0.8 kcal/mol, ΔE = 9.6 ± 0.8 kcal/mol  (loss of water)
6. C=CC.CSC(=S)C(O)(O)P; barrier 65.8 ± 0.8 kcal/mol, ΔE = 17.9 ± 0.8 kcal/mol  (loss of propene)

---

From CC1=[PH]2OC12C(C)(N)CO
1. CC(=P)C(=O)C(C)(N)CO; barrier 29.1 ± 0.7 kcal/mol, ΔE = 0.7 ± 0.7 kcal/mol
2. C[C@@H]1P=[O+][C-]1[C@](C)(N)CO; barrier 35.4 ± 0.7 kcal/mol, ΔE = 29.5 ± 2.1 kcal/mol
3. C[C@@H]1P=[O+][C-]1[C@@](C)(N)CO; barrier 36.0 ± 0.7 kcal/mol, ΔE = 29.8 ± 2.1 kcal/mol
4. CC#CC(C)(N)CO.O=P; barrier 49.3 ± 0.7 kcal/mol, ΔE = 33.9 ± 0.7 kcal/mol
5. C=O.CC1=[PH]2OC12C(C)N; barrier 96.4 ± 0.7 kcal/mol, ΔE = 22.9 ± 0.7 kcal/mol  (loss of formaldehyde)

---

From CC/C(Cl)=C(Br)/C(C)=C/F
1. CC[C@@]1(Cl)C(Br)=C(C)[C@@H]1F; barrier 37.1 ± 0.7 kcal/mol, ΔE = 0.7 ± 0.7 kcal/mol  (ring closure (ring of 4))
2. C/C=C(Cl)/C(Br)=C(/C)CF; barrier 66.4 ± 0.7 kcal/mol, ΔE = 0.0 ± 0.7 kcal/mol  ([1,5] hydrogen shift)
3. C/C=C(Cl)\C(Br)=C(\C)CF; barrier 67.3 ± 0.7 kcal/mol, ΔE = 0.4 ± 0.7 kcal/mol  ([1,5] hydrogen shift)
4. CC=C=C(Br)/C(C)=C/F.Cl; barrier 71.9 ± 0.7 kcal/mol, ΔE = 27.5 ± 0.7 kcal/mol  (loss of hydrogen chloride)
5. C/C(CF)=C(\Br)C1(Cl)CC1; barrier 75.7 ± 0.7 kcal/mol, ΔE = 9.6 ± 0.7 kcal/mol
6. C/C(CF)=C(/Br)C1(Cl)CC1; barrier 95.7 ± 2.1 kcal/mol, ΔE = 10.1 ± 0.7 kcal/mol

---

From O=C(P)C1=NC1=S.S=C(Br)N1CN1
1. O=C(P)C12N=C1SS/C(Br)=N/CN2; barrier 2.4 ± 0.9 kcal/mol, ΔE = -65.5 ± 0.9 kcal/mol
2. O=C(P)[C@@]12N=C1SS[C@]2(Br)N1CN1; barrier 22.0 ± 0.9 kcal/mol, ΔE = -17.9 ± 0.9 kcal/mol  ([4+2] cycloaddition)

---

From CNC1(NCF)C=CN1C
1. C/N=C/C=C(\NC)NCF; barrier 12.5 ± 0.7 kcal/mol, ΔE = -23.8 ± 0.7 kcal/mol  (ring opening)
2. C=NC1(NC)C=CN1C.F; barrier 46.5 ± 0.7 kcal/mol, ΔE = 16.1 ± 0.7 kcal/mol  (loss of hydrogen fluoride)
3. CNC1=CCN1C.N=CF; barrier 62.8 ± 0.7 kcal/mol, ΔE = 10.7 ± 0.7 kcal/mol

---

From CC[C@@H](O)O[C@H](O)OC#N
1. CCC=O.N=C=O.O=CO; barrier 8.6 ± 0.7 kcal/mol, ΔE = -10.7 ± 0.7 kcal/mol
2. CCC(O)OC=O.N=C=O; barrier 9.9 ± 0.7 kcal/mol, ΔE = -21.5 ± 0.7 kcal/mol  (loss of isocyanic acid)
3. CCC(O)O.N#COC=O; barrier 46.9 ± 0.7 kcal/mol, ΔE = 11.6 ± 0.7 kcal/mol
4. CCC=O.N#COC(O)O; barrier 51.1 ± 0.7 kcal/mol, ΔE = 14.3 ± 0.7 kcal/mol

---

From C=CC(=N)Cl.OC(S)(Cl)C=S
1. C=CC(=N)Cl.O=C(S)C(S)Cl; barrier 10.7 ± 0.8 kcal/mol, ΔE = -12.9 ± 0.8 kcal/mol
2. C[C@@H](O[C@@](S)(Cl)C=S)C(=N)Cl; barrier 55.3 ± 0.8 kcal/mol, ΔE = -10.0 ± 0.8 kcal/mol  (addition)

---

From N/N=C/SS.O=C(F)N1C=N1
1. N=N[C@@H](SS)[C@@](O)(F)N1C=N1; barrier 24.4 ± 0.8 kcal/mol, ΔE = -2.6 ± 0.8 kcal/mol  (addition)
2. OC(F)(N/N=C/SS)N1C=N1; barrier 28.2 ± 0.8 kcal/mol, ΔE = -10.0 ± 0.8 kcal/mol  (addition)

---

From [BH3-]/[NH+]=C\[Si](C)(C)C
1. BNC[Si](C)(C)C; barrier 28.2 ± 0.5 kcal/mol, ΔE = -29.4 ± 0.5 kcal/mol  ([1,3] hydrogen shift)
2. C[Si](C)(C)C1[BH2-][NH2+]1; barrier 59.6 ± 0.5 kcal/mol, ΔE = -7.4 ± 0.5 kcal/mol

---

From SC1CCCS1
1. S=CCCCS; barrier 39.9 ± 0.4 kcal/mol, ΔE = 17.9 ± 0.4 kcal/mol
2. C1=CSCC1.S; barrier 57.3 ± 0.4 kcal/mol, ΔE = 19.2 ± 0.4 kcal/mol  (loss of hydrogen sulfide)
3. S=C1CCCS1.[H][H]; barrier 83.9 ± 0.4 kcal/mol, ΔE = 22.8 ± 0.4 kcal/mol  (loss of hydrogen)
4. SC1CCSC1; barrier 89.7 ± 0.4 kcal/mol, ΔE = -0.5 ± 0.4 kcal/mol

---

From C[SiH2]C(O)O
1. C[SiH2]C=O.O; barrier 46.5 ± 0.4 kcal/mol, ΔE = 11.2 ± 0.3 kcal/mol  (loss of water)
2. CC(O)[SiH2]O; barrier 51.4 ± 0.4 kcal/mol, ΔE = -27.8 ± 0.3 kcal/mol
3. C[Si@@H]1O[C@@H]1O.[H][H]; barrier 64.2 ± 0.3 kcal/mol, ΔE = 21.0 ± 0.4 kcal/mol  (loss of hydrogen)
4. C.OC1O[SiH2]1; barrier 70.8 ± 0.4 kcal/mol, ΔE = 18.2 ± 0.3 kcal/mol  (loss of methane)
5. C/[SiH]=C\O.O; barrier 71.5 ± 0.4 kcal/mol, ΔE = 37.0 ± 0.4 kcal/mol  (loss of water)
6. C/[SiH]=C/O.O; barrier 72.2 ± 0.4 kcal/mol, ΔE = 37.0 ± 0.4 kcal/mol  (loss of water)

---

From C=C1COC(C)C=C1C
1. CC1=CC(C)=C(C)CO1; barrier 63.8 ± 0.4 kcal/mol, ΔE = -5.1 ± 0.4 kcal/mol  ([1,5] hydrogen shift)
2. C=C/C=C(/C)C(=C)CO; barrier 72.2 ± 0.4 kcal/mol, ΔE = 16.5 ± 0.4 kcal/mol
3. CC1=C[C@@H]2C[C@@]1(C)CO2; barrier 100.9 ± 0.6 kcal/mol, ΔE = -0.5 ± 0.4 kcal/mol